Loss of ketene, calculated (electronic energies, gas phase; closed-shell steps only; from a machine-learned potential)

barrier in eV
BCC(=O)O → BO.C=C=O: 0.64 ± 0.02
COC(=O)CBCN → C=C=O.COBCN: 0.82 ± 0.02
C#COCN → C=C=O.C=N: 0.83 ± 0.02
C#CO[C@H](O)[C@](N)(F)OC → C=C=O.COC(N)(F)C=O: 1.03 ± 0.03
NBCC(N)=O → C=C=O.NBN: 1.65 ± 0.02
CC(=O)C(CCl)N=O → C=C=O.O/N=C\CCl: 1.95 ± 0.02
C=C(O)OCC1=C(C)CN1 → C=C=O.CC1=C(CO)NC1: 1.97 ± 0.03
CC(=O)OC(COC(F)(F)F)N=O → C=C=O.O=NC(O)COC(F)(F)F: 2.96 ± 0.04
COBCNC(C)=O → C=C=O.COBCN: 3.27 ± 0.02
CC(=O)OCOP(=O)([O-])O → C=C=O.O=P([O-])(O)OCO: 3.35 ± 0.03
CC(=O)NC(C[Si](C)(C)C)N=O → C=C=O.C[Si](C)(C)CC(N)N=O: 3.44 ± 0.04
C=C(N=O)C(=O)C(C)=O → C=C(C=O)N=O.C=C=O: 3.64 ± 0.03